Calculated reactions, lowest barriers found (gas phase, electronic energies; reactants and products apart; closed-shell steps only)

CS.NCCN

| product | reaction energy (kJ/mol) | barrier (kJ/mol) | kind |
|---|---|---|---|
| CSCCN.N | -36 ± 2 | 291 ± 2 |  |
| CNCCN.S | 13 ± 2 | 301 ± 2 |  |


C=C(C)CN.CS

| product | reaction energy (kJ/mol) | barrier (kJ/mol) | kind |
|---|---|---|---|
| CSC(C)(C)CN | -101 ± 2 | 182 ± 2 | addition |
| CSCC(C)CN | -88 ± 2 | 237 ± 2 | addition |
| CC(C)(CN)CS | -101 ± 2 | 363 ± 2 | addition |
| CC(CN)CCS | -89 ± 2 | 367 ± 2 | addition |


CS.NCCC(=O)O

| product | reaction energy (kJ/mol) | barrier (kJ/mol) | kind |
|---|---|---|---|
| CSC(O)(O)CCN | 14 ± 2 | 177 ± 2 | addition |
| CSC(=O)CCN.O | 8 ± 2 | 185 ± 2 |  |
| NCCC(O)(O)CS | -10 ± 2 | 342 ± 2 | addition |
| CCN.CSC(=O)O | -1 ± 2 | 370 ± 2 |  |


CC(C)(C)CN.CS

| product | reaction energy (kJ/mol) | barrier (kJ/mol) | kind |
|---|---|---|---|
| CSCC(C)(C)C.N | -36 ± 2 | 307 ± 9 |  |


CO.NCC(=O)O

| product | reaction energy (kJ/mol) | barrier (kJ/mol) | kind |
|---|---|---|---|
| COC(=O)CN.O | -18 ± 2 | 179 ± 2 |  |


CO.CP(C)CN

| product | reaction energy (kJ/mol) | barrier (kJ/mol) | kind |
|---|---|---|---|
| CN.COP(C)C | -40 ± 2 | 303 ± 2 |  |
| C.COP(C)CN | -48 ± 2 | 317 ± 2 |  |
| CC(N)P(C)C.O | -69 ± 2 | 386 ± 9 |  |